Computed activation energies (gas phase, electronic energies; closed-shell steps only; from a machine-learned potential)

Reactions of C/C(=C\NP)C(C)O

| product | barrier (kcal/mol) | kind |
|---|---|---|
| C[C@@H](/C=[NH+]\[PH-])[C@H](C)O | 42 ± 1 | [1,4] hydrogen shift |
| C=C(C=N)C(C)O.P | 62 ± 2 |  |
| C=C/C(C)=C/NP.O | 64 ± 1 | loss of water |
| C[C@H](O)[C@H](C)/C=N/P | 71 ± 1 | [1,3] hydrogen shift |
| C/C=C(C)\C=N\P.O | 73 ± 1 | loss of water |
| C[C@H]1O[C@@]1(C)CNP | 77 ± 1 |  |
| C.C/C(C=O)=C\NP | 86 ± 1 | loss of methane |

Reactions of C=C(O)C(N)(/C=C/C)CBO

| product | barrier (kcal/mol) | kind |
|---|---|---|
| C=C(O)[C@]1(N)CBO[C@H]1CC | 63 ± 1 |  |
| C/C=C/[C@]1(N)CBOC[C@@H]1O | 80 ± 1 |  |
| C#CO.CC/C=C(/N)CBO | 83 ± 1 |  |
| C/C=C/C(N)CBO.C=C=O | 91 ± 1 | loss of ketene |